Computed activation energies (gas phase, electronic energies; relative to separate molecules; closed-shell steps only; from a machine-learned potential)

Reactant: CC1=CNC(C(C)Br)=NO1
Product: CC(=O)C=N.CC(Br)C#N
Barrier: 24.1 ± 0.7 kcal/mol

Reactant: CC1=CNC(C(C)Br)=NO1
Product: Cc1c[nH]/c(=N\C(C)Br)o1
Barrier: 72.5 ± 0.7 kcal/mol

Reactant: CC1=CNC(C(C)Br)=NO1
Product: C#CC.CC(Br)C(=N)N=O
Barrier: 87.2 ± 0.8 kcal/mol

---

Reactant: CNC(C)(C)C(C)(O)S
Product: CNC(C)(C)C(C)=O.S
Barrier: 48.1 ± 0.7 kcal/mol

Reactant: CNC(C)(C)C(C)(O)S
Product: C=C(S)C(C)(C)NC.O
Barrier: 66.9 ± 0.6 kcal/mol

Reactant: CNC(C)(C)C(C)(O)S
Product: CC(O)=S.CNC(C)C
Barrier: 67.7 ± 0.7 kcal/mol

Reactant: CNC(C)(C)C(C)(O)S
Product: C.CNC(C)(C)C(O)=S
Barrier: 74.5 ± 0.6 kcal/mol

---

Reactant: C=C/C(CC)=C(\C)CBr
Product: C=C(C)/C(=C\CBr)CC
Barrier: 43.3 ± 0.8 kcal/mol

Reactant: C=C/C(CC)=C(\C)CBr
Product: C.C=CC(=C)/C(C)=C/Br
Barrier: 84.5 ± 0.6 kcal/mol

Reactant: C=C/C(CC)=C(\C)CBr
Product: CC(CBr)=C1CCCC1
Barrier: 101.5 ± 0.6 kcal/mol

---

Reactant: C/C=C(\N)[C@H]1NC[C@]1(F)Cl
Product: C/C=C(\N)C1NC=C1F.Cl
Barrier: 60.7 ± 0.7 kcal/mol

Reactant: C/C=C(\N)[C@H]1NC[C@]1(F)Cl
Product: C/C=C(\N)C1NC=C1Cl.F
Barrier: 64.7 ± 0.7 kcal/mol

Reactant: C/C=C(\N)[C@H]1NC[C@]1(F)Cl
Product: C=C/C(N)=C/NCC(F)Cl
Barrier: 72.5 ± 0.7 kcal/mol

---

Reactant: O=C[C@H]1C(=O)N[C@@H]1C(F)F
Product: O=C=NC(/C=C\O)C(F)F
Barrier: 47.4 ± 0.8 kcal/mol

Reactant: O=C[C@H]1C(=O)N[C@@H]1C(F)F
Product: N=C=O.O=C/C=C/C(F)F
Barrier: 50.1 ± 0.7 kcal/mol

Reactant: O=C[C@H]1C(=O)N[C@@H]1C(F)F
Product: N=CC(F)F.O=C=CC=O
Barrier: 54.1 ± 0.7 kcal/mol

Reactant: O=C[C@H]1C(=O)N[C@@H]1C(F)F
Product: O=C[C@H]1C(O)=N[C@@H]1C(F)F
Barrier: 65.3 ± 0.7 kcal/mol

Reactant: O=C[C@H]1C(=O)N[C@@H]1C(F)F
Product: NC(C(=C=O)C=O)C(F)F
Barrier: 76.7 ± 0.7 kcal/mol

Reactant: O=C[C@H]1C(=O)N[C@@H]1C(F)F
Product: F.O=CC1C(=O)N/C1=C/F
Barrier: 78.4 ± 0.7 kcal/mol

Reactant: O=C[C@H]1C(=O)N[C@@H]1C(F)F
Product: O=CC1=C(O)NC1C(F)F
Barrier: 79.7 ± 0.7 kcal/mol

---

Reactant: C=C(O)/C=C/C.C=NCF
Product: CC1C=C(O)CCN1CF
Barrier: 22.8 ± 0.7 kcal/mol

Reactant: C=C(O)/C=C/C.C=NCF
Product: CC1C=C(O)CN(CF)C1
Barrier: 28.7 ± 0.7 kcal/mol

Reactant: C=C(O)/C=C/C.C=NCF
Product: C=C(O)C(CC)C/N=C\F
Barrier: 31.4 ± 0.7 kcal/mol

Reactant: C=C(O)/C=C/C.C=NCF
Product: C=N[C@H](F)[C@H](C)/C=C(\C)O
Barrier: 47.7 ± 2.1 kcal/mol

---

Reactant: CP(C)[C@H]1C(=O)N[C@H]1C(F)(F)F
Product: CP(C)C=C=O.N=CC(F)(F)F
Barrier: 56.5 ± 2.2 kcal/mol

Reactant: CP(C)[C@H]1C(=O)N[C@H]1C(F)(F)F
Product: CP(C)/C=C\C(F)(F)F.N=C=O
Barrier: 57.4 ± 0.9 kcal/mol

Reactant: CP(C)[C@H]1C(=O)N[C@H]1C(F)(F)F
Product: C=PC.OC1=CC(C(F)(F)F)N1
Barrier: 64.1 ± 0.8 kcal/mol

Reactant: CP(C)[C@H]1C(=O)N[C@H]1C(F)(F)F
Product: CP(C)NC(C=C=O)C(F)(F)F
Barrier: 66.1 ± 0.8 kcal/mol

Reactant: CP(C)[C@H]1C(=O)N[C@H]1C(F)(F)F
Product: CP(C)C1C(=O)NC1=C(F)F.F
Barrier: 80.1 ± 0.8 kcal/mol

Reactant: CP(C)[C@H]1C(=O)N[C@H]1C(F)(F)F
Product: CP(C)[C@H]1C(=O)N[C@@H](F)C1(F)F
Barrier: 94.5 ± 0.8 kcal/mol

---

Reactant: C=C1SCSC1=C
Product: C1SC2=C(CC2)S1
Barrier: 49.1 ± 0.5 kcal/mol

Reactant: C=C1SCSC1=C
Product: C=C1SCCC1=S
Barrier: 63.3 ± 2.1 kcal/mol

Reactant: C=C1SCSC1=C
Product: C=C=C1CSCS1
Barrier: 71.7 ± 0.5 kcal/mol

Reactant: C=C1SCSC1=C
Product: C=C1CC1=S.C=S
Barrier: 92.2 ± 0.5 kcal/mol

---

Reactant: CO[C@H]1NC(=O)[C@H]1NC(C)=O
Product: CO/C=C\NC(C)=O.N=C=O
Barrier: 38.1 ± 0.8 kcal/mol

Reactant: CO[C@H]1NC(=O)[C@H]1NC(C)=O
Product: CO[C@H]1N=C(O)[C@H]1NC(C)=O
Barrier: 65.5 ± 0.8 kcal/mol

---

Reactant: O=C1NCC1CCO
Product: O[C@]12NC[C@H]1CCO2
Barrier: 46.3 ± 0.6 kcal/mol

Reactant: O=C1NCC1CCO
Product: NCC1CCOC1=O
Barrier: 48.7 ± 0.6 kcal/mol

Reactant: O=C1NCC1CCO
Product: C=CCCO.N=C=O
Barrier: 55.5 ± 0.6 kcal/mol

Reactant: O=C1NCC1CCO
Product: C=[NH+]/C([O-])=C\CCO
Barrier: 61.7 ± 0.6 kcal/mol

Reactant: O=C1NCC1CCO
Product: C=CC1CNC1=O.O
Barrier: 70.1 ± 0.6 kcal/mol

Reactant: O=C1NCC1CCO
Product: C=N.O=C=CCCO
Barrier: 70.2 ± 0.6 kcal/mol

Reactant: O=C1NCC1CCO
Product: C=CO.OC1=CCN1
Barrier: 84.1 ± 0.6 kcal/mol

Reactant: O=C1NCC1CCO
Product: OCCC1=C(O)NC1
Barrier: 89.8 ± 0.6 kcal/mol

Reactant: O=C1NCC1CCO
Product: O=C=NCCCCO
Barrier: 100.2 ± 0.6 kcal/mol

---

Reactant: N#CC1(Br)COC2(CC2)P1
Product: Br.N#CC1=PC2(CC2)OC1
Barrier: 47.5 ± 2.1 kcal/mol

Reactant: N#CC1(Br)COC2(CC2)P1
Product: Br.N#CC1=COC2(CC2)P1
Barrier: 53.4 ± 2.1 kcal/mol

Reactant: N#CC1(Br)COC2(CC2)P1
Product: N#CC(Br)(CO)P=C1CC1
Barrier: 56.4 ± 0.7 kcal/mol

Reactant: N#CC1(Br)COC2(CC2)P1
Product: CCC1=PC(Br)(C#N)CO1
Barrier: 63.5 ± 0.7 kcal/mol

Reactant: N#CC1(Br)COC2(CC2)P1
Product: N=C1P2C3(CC3)OCC12Br
Barrier: 68.8 ± 2.1 kcal/mol

---

Reactant: C=C(S)C(CC)(CO)/N=C/N
Product: C=C1SC=NC1(CC)CO.N
Barrier: 46.3 ± 0.8 kcal/mol

Reactant: C=C(S)C(CC)(CO)/N=C/N
Product: C=C=S.CC/C(CO)=N\CN
Barrier: 59.8 ± 0.8 kcal/mol

Reactant: C=C(S)C(CC)(CO)/N=C/N
Product: CC[C@]1(/N=C/N)COC[C@@H]1S
Barrier: 73.8 ± 0.8 kcal/mol

Reactant: C=C(S)C(CC)(CO)/N=C/N
Product: C=C=S.CCC(CO)/N=C/N
Barrier: 82.2 ± 0.8 kcal/mol